Calculated reaction energies (gas phase, electronic energies; products apart; machine-learned potential, ±0.6 kcal/mol)

From CNC(=O)N(O)CF
1. CNC1(O)ON1CF; ΔE = 33 kcal/mol
2. C/N=C(/O)N(O)CF; ΔE = 22 kcal/mol
3. C[NH2+]C1([O-])ON1CF; ΔE = 46 kcal/mol
4. CNC(=O)/N=C/F.O; ΔE = -25 kcal/mol
5. CNC(=O)/N=C\F.O; ΔE = -22 kcal/mol